Easiest reactions found, calculated (electronic energies, gas phase; products apart)

COCC1C/C1=C1\CO1
* COC/C=C1/CC12CO2, activation energy 1.84 ± 0.09 eV, ΔE = 0.07 ± 0.02 eV  ([1,3] shift of a group)

CN(C=O)C=O
* C/N=C/OC=O, activation energy 1.84 ± 0.02 eV, ΔE = 0.76 ± 0.02 eV  ([1,3] shift of a group)
* C/N=C/O.[C-]#[O+], activation energy 2.04 ± 0.02 eV, ΔE = 0.84 ± 0.02 eV  (loss of carbon monoxide)
* CO/C=N/C=O, activation energy 3.19 ± 0.02 eV, ΔE = 0.87 ± 0.02 eV  ([1,3] shift of a group)
* C=O.CN=C=O, activation energy 3.22 ± 0.02 eV, ΔE = 1.24 ± 0.02 eV  (loss of formaldehyde)
* C=NC=O.C=O, activation energy 3.97 ± 0.02 eV, ΔE = 2.11 ± 0.02 eV  (loss of formaldehyde)